Calculated relative energies of isomers, kJ/mol (electronic energies, gas phase; best shapes found; from a machine-learned potential, ±3 kJ/mol)

| isomer | energy |
|---|---|
| CC1(C)CCO[Si@H](N)[C@@H]1F | 0 |
| CC1(C)CCOC1(F)[SiH2]N | 146 |
| CC(C)(CCO)/C(F)=[SiH]/N | 320 |

| isomer | energy |
|---|---|
| C[C@@](F)(C=O)[C@@](C)(F)N=C=S | 0 |
| C/C(F)=C/OC(=S)/N=C(\C)F | 70 |
| C/C(F)=N/C(=S)O/C=C(\C)F | 74 |

| isomer | energy |
|---|---|
| CO[Si](C)(C)PC(C)C | 0 |
| CCPC[Si](C)(C)OC | 2 |
| CC(P)CO[Si](C)(C)C | 2 |
| CO[Si](C)(C)CC(C)P | 27 |

| isomer | energy |
|---|---|
| CC1=NSP(Cl)O1 | 0 |
| ClP1OC2CN2S1 | 152 |
| O=CCN1SP1Cl | 173 |